Isomers by computed energy, kcal/mol (gas phase, no zero-point energy; best shapes found)

| isomer | energy |
|---|---|
| ClC/C=C/NC1=CCC=CC1 | 0.0 |
| C=C=CC/C=C/N/C=C/CCl | 36.4 ± 0.9 |
| C#CCC(C=C)N/C=C/CCl | 39.4 ± 0.8 |
| C#CC[C-](C=C)/[NH+]=C\CCCl | 63.0 ± 0.8 |

| isomer | energy |
|---|---|
| C=CC(N)N/C=C/C(C)=O | 0.0 |
| C=CC(N)/N=C/CC(C)=O | 4.1 ± 0.7 |
| C=CC([NH3+])/N=C\C=C(/C)[O-] | 33.8 ± 0.7 |

| isomer | energy |
|---|---|
| C=CC1=C[C@](O)(F)O[C@@H](N)C1 | 0.0 |
| C=CC#C[C@](O)(F)O[C@H](C)N | 37.5 ± 0.8 |
| C=C/C=C1/O[C@@]1(F)O[C@H](C)N | 46.9 ± 0.8 |

| isomer | energy |
|---|---|
| Nc1c[nH]c(=O)c(CCl)c1 | 0.0 |
| NC1=C/C(=C\Cl)C(=O)NC1 | 9.4 ± 0.7 |
| N=C1CNC(=O)/C(=C/Cl)C1 | 16.1 ± 0.7 |
| NC12C/C(=C\Cl)C(=O)N1C2 | 38.0 ± 0.7 |
| [NH2+]=C1C=C(CCl)C([O-])=NC1 | 48.3 ± 0.7 |

| isomer | energy |
|---|---|
| FC1=NOCN1 | 0.0 |
| FC1[N-]OC=[NH+]1 | 16.3 ± 0.4 |
| N=C(F)N1CO1 | 17.2 ± 0.4 |
| O=NC1(F)CN1 | 31.2 ± 0.4 |
| C=[NH+]/C(F)=N\[O-] | 35.1 ± 0.4 |
| FC1=N[OH+]C[N-]1 | 35.7 ± 0.4 |

| isomer | energy |
|---|---|
| OPC1(Cl)CCSCS1 | 0.0 |
| O/P=C(\Cl)CCSCS | 13.6 ± 0.6 |
| O/P=C(/Cl)CCSCS | 15.6 ± 0.6 |
| C=CC(Cl)(PO)SCS | 21.6 ± 0.6 |
| O[P-]C1(Cl)CCSC[SH+]1 | 57.1 ± 0.6 |

| isomer | energy |
|---|---|
| CC(=O)N(C)CCC=S | 0.0 |
| CN(CC=O)CCC=S | 26.6 ± 0.6 |
| CN(/C=C/O)CCC=S | 34.4 ± 0.6 |
| CN(CCC=S)C1CO1 | 44.0 ± 0.6 |

| isomer | energy |
|---|---|
| C=C/C=C/CC(Br)C=N | 0.0 |
| C=CC(C=C)N/C=C/Br | 16.1 ± 0.6 |
| Br/C=C/N[C@H]1[C@H]2CC[C@H]21 | 26.8 ± 0.6 |

| isomer | energy |
|---|---|
| CC(C)=C1CC(=O)/C1=N\O | 0.0 |
| CC(C)C1=CC(=O)/C1=N\O | 1.5 ± 0.7 |
| CC(C)=C(C)C(=C=O)N=O | 10.5 ± 0.7 |
| CC(C)=C1CC(O)=C1N=O | 19.2 ± 0.7 |
| C=C(C)[C@]12C[C@]1(O)[C@@H]2N=O | 51.3 ± 0.7 |

| isomer | energy |
|---|---|
| FCCC1C=CCN1 | 0.0 |
| C=CCN/C=C\CF | 13.3 ± 0.6 |
| C=[C-]C[NH2+]/C=C\CF | 90.3 ± 0.6 |